Calculated relative energies of isomers, kcal/mol (electronic energies, gas phase; best shapes found; from a machine-learned potential)

| isomer | energy |
|---|---|
| CCC1(N)CCN(C)CO1 | 0.0 |
| CN1CCC(C)(CN)OC1 | 4.2 ± 0.7 |
| CCC1(N)[CH-]C[NH+](C)CO1 | 64.8 ± 0.7 |

---

| isomer | energy |
|---|---|
| CSCNC(=O)CC(C)C | 0.0 |
| CCCC(=O)N(C)CSC | 8.2 ± 0.7 |
| CCCC(=O)CSCNC | 23.7 ± 0.7 |

---

| isomer | energy |
|---|---|
| COc1cc([Si](C)(C)C)[nH]n1 | 0.0 |
| COc1cc([Si](C)(C)C)n[nH]1 | 4.2 ± 0.8 |
| COC1=CC([Si](C)(C)C)N=N1 | 23.9 ± 0.8 |

---

| isomer | energy |
|---|---|
| C/C(O)=C(\C=O)CC=O | 0.0 |
| CC(=O)/C=C/OCC=O | 16.6 ± 0.4 |
| CC(=O)/C=C\OCC=O | 19.7 ± 0.4 |
| C=CO/C(C=O)=C(/C)O | 21.8 ± 0.4 |
| CC(O)=C=COCC=O | 43.3 ± 0.4 |

---

| isomer | energy |
|---|---|
| N=C1O[C@H](Cl)CCC[C@H]1N | 0.0 |
| C=C1C[C@H](Cl)O[C@]1(N)CN | 4.5 ± 0.7 |
| C=CCC(Cl)OC(=N)CN | 14.7 ± 0.7 |

---

| isomer | energy |
|---|---|
| O=C1OCC/C1=C/O | 0.0 |
| C/C=C(/C=O)C(=O)O | 2.1 ± 0.3 |
| O=CC1=C(O)OCC1 | 9.3 ± 0.3 |

---

| isomer | energy |
|---|---|
| COc1cc(C=O)[nH]n1 | 0.0 |
| COc1cc(C=O)n[nH]1 | 2.0 ± 0.6 |
| COC1=CC(C=O)N=N1 | 33.0 ± 0.6 |

---

| isomer | energy |
|---|---|
| N[C@@H]1[C@@H]2OC(=O)[C@H]1O2 | 0.0 |
| N=CC(O)OC=C=O | 19.0 ± 0.6 |
| N[C@H]1O[C@@H]1OC=C=O | 33.1 ± 0.6 |

---

| isomer | energy |
|---|---|
| Cc1cc(-c2ccco2)n[nH]1 | 0.0 |
| Cc1cc(-c2ccco2)[nH]n1 | 0.1 ± 0.8 |
| C=C=CC(=O)c1cc(C)[nH]n1 | 26.5 ± 0.8 |
| C=C1C=C(c2ccco2)NN1 | 32.9 ± 0.8 |
| C=C1C=C(c2ccco2)[N-][NH2+]1 | 58.2 ± 0.8 |

---

| isomer | energy |
|---|---|
| C#CC/C=[O+]/C | 0.0 |
| C#CC1C[O+]1C | 20.9 ± 0.2 |
| C[OH+]C12C=C1C2 | 49.7 ± 0.3 |